Loss of carbon dioxide: 4 computed examples (gas phase, no zero-point energy; products apart, ions in contact; closed-shell steps only; machine-learned potential)

(reaction energy, barrier; eV)
O=C(O)CCOO>>CCOO.O=C=O  -0.23 ± 0.01  3.48 ± 0.01
[NH+]#CN(CCC(=O)O)[N+](=O)[O-]>>CCN(C#[NH+])[N+](=O)[O-].O=C=O  -0.36 ± 0.03  3.70 ± 0.03
BC1OC1=O>>B=C.O=C=O  -0.82 ± 0.02  1.03 ± 0.02
O=C(O)COO>>COO.O=C=O  -0.16 ± 0.01  3.51 ± 0.01